Computed reactions, easiest found (electronic energies, gas phase; products apart; machine-learned potential, ±0.03 eV)

NC(O)OC#CCON1C[SiH2]1
* NC=O.O=C=CCON1C[SiH2]1, ΔE -1.37 eV; barrier 0.42 eV
* N=CO.O=C=CCON1C[SiH2]1, ΔE -0.90 eV; barrier 0.61 eV
* C=N[SiH2]OCC#COC(N)O, ΔE -3.78 eV; barrier 1.76 eV
* N=COC#CCON1C[SiH2]1.O, ΔE 0.61 eV; barrier 2.68 eV  (loss of water)